Addition, calculated (gas phase, electronic energies; relative to separate molecules; closed-shell steps only)

barrier, reaction energy in kcal/mol
NSC1=NC1.O=C1NSCO1>>NSC1(OC2=NSCO2)CN1  20.1 ± 0.8  -8.4 ± 0.8
C[SiH2]C(O)S.O=Nc1n[nH]o[nH]o1>>C[Si@@H](ONc1n[nH]o[nH]o1)[C@H](O)S  29.7 ± 0.9  -61.6 ± 0.9
C/C=C/N.C=CC(C)OP>>C[C@H]([C@H](C)C=N)[C@@H](C)OP  39.3 ± 0.7  -26.1 ± 0.7
C=C(Br)C#CS.C=C(N)PF>>C=C(Br)C#CSCC(N)PF  47.0 ± 0.8  -18.0 ± 0.8
C/C=C/N.C=CC(C)OP>>C=C[C@@H](N)[C@H](C)[C@@H](C)OP  41.7 ± 0.7  -19.5 ± 0.7
N#CC(O)ON.O=C(Br)NP>>N=C(C(O)ON)N(P)C(=O)Br  64.4 ± 0.8  -3.3 ± 0.8
CCCNS.CNOCC=O>>CCCN(S)C(O)CONC  38.5 ± 0.8  -14.1 ± 0.8
C=C=CCCl.NNC(=S)Cl>>C#C[C@@H](CCl)S[C@@H](Cl)NN  40.5 ± 0.8  -1.9 ± 0.7
C#CC(O)F.CC(O)C(=N)S>>C[C@@H](O)C(=S)N/C=C/[C@@H](O)F  27.5 ± 0.8  -50.6 ± 0.8
C=CC1=CC1Cl.PCCCl>>C[C@@H]([PH2]=CCCl)C1=C[C@@H]1Cl  50.9 ± 2.1  +11.1 ± 0.7